Calculated reactions, lowest barriers found (electronic energies, gas phase; reactants and products apart; ±0.7 kcal/mol)

C=C(N)C(S)Cl.Cl/C=N/Cl

| product | barrier (kcal/mol) | reaction energy (kcal/mol) |
|---|---|---|
| N/C(CC(Cl)NCl)=C(\S)Cl | 23.2 | -21.8 |
| C=C(N/C=N/Cl)C(S)Cl.Cl | 28.6 | -11.2 |